Calculated reaction energies (gas phase, no zero-point energy; reactants and products apart; closed-shell steps only; machine-learned potential)

CNOC1(F)NC=NO1

| product | reaction energy (kcal/mol) | kind |
|---|---|---|
| CNOc1ncno1.F | 2.3 ± 0.6 | loss of hydrogen fluoride |
| CNO.Fc1ncno1 | 11.2 ± 0.6 |  |
| C=N.OC1(F)NC=NO1 | -19.0 ± 0.6 |  |
| CNOC1(F)N[C]NO1 | 26.8 ± 0.6 | [1,2] hydrogen shift |
| NCO/N=C\NC(=O)F | -41.3 ± 0.7 |  |

* * *

CC#CC(C)(C)C(C)N

| product | reaction energy (kcal/mol) | kind |
|---|---|---|
| C=CN.CC=C=C(C)C | 22.7 ± 0.6 |  |
| C/C=C1\C(C)(C)C1(C)N | 7.5 ± 0.6 |  |
| C/C=C1/NC(C)C1(C)C | -7.2 ± 0.6 |  |
| CC1=CC(C)(C)C(C)N1 | -27.9 ± 0.6 |  |
| CC#CC(C)C.CC=N | 19.2 ± 0.6 |  |
| C=CN.CC#CC(C)C | 22.2 ± 0.6 |  |

* * *

CC(C)C(=O)CCC(=O)N(C)C

| product | reaction energy (kcal/mol) | kind |
|---|---|---|
| CC(C)C(=O)C/C=C(\[O-])[NH+](C)C | 38.0 ± 0.8 | [1,3] hydrogen shift |
| CC(C)=C(O)CCC(=O)N(C)C | 9.2 ± 0.8 | [1,3] hydrogen shift |

* * *

CC(C)(C)C(=O)CCC(=O)C1CC1

| product | reaction energy (kcal/mol) | kind |
|---|---|---|
| C=CCC(=O)CCC(=O)C(C)(C)C | -1.7 ± 0.5 |  |
| C/C=C/C(=O)CCC(=O)C(C)(C)C | -6.2 ± 0.5 |  |

* * *

N#CCC(=N)Cl.[SiH3]/C=C1/CN1

| product | reaction energy (kcal/mol) | kind |
|---|---|---|
| N=C(Cl)CC(=N)C([SiH3])C1=NC1 | -11.4 ± 0.8 | addition |
| N=C(Cl)C/C=N/C([SiH3])C1=NC1 | -3.7 ± 0.8 | addition |
| N=C(Cl)C/C=N/[SiH2]/C=C1/CN1 | -27.9 ± 0.8 | addition |

* * *

NCBCN=C=C=S

| product | reaction energy (kcal/mol) | kind |
|---|---|---|
| S=C=C1NCBCN1 | -23.4 ± 2.1 |  |
| NCB1CN2C(=S)C12 | -11.8 ± 2.1 |  |
| NCB/C=N\C#CS | -0.9 ± 2.1 | [1,5] hydrogen shift |

* * *

C#Cc1ccc(Cl)cc1.C=CC(=C)OC

| product | reaction energy (kcal/mol) | kind |
|---|---|---|
| COC1=CCC=C(c2ccc(Cl)cc2)C1 | -59.2 ± 1.1 | [4+2] cycloaddition |

* * *

C#C.CP(C)C

| product | reaction energy (kcal/mol) | kind |
|---|---|---|
| C=CCP(C)C | -37.6 ± 0.4 | addition |